Calculated reaction path (electronic energies, gas phase; ±0.03 eV)

C#CC1=C(SCC)OC1CC → C#C/C(=C\CC)C(=O)SCC (ring opening)

23
reactant, positions in Å
C -3.8 -1.3 0.7
C -2.6 -1.1 0.6
C -1.2 -0.9 0.6
C -0.2 -1.3 -0.1
S 0.2 -2.4 -1.3
C 1.6 -1.5 -2.1
C 1.2 -0.2 -2.8
O 0.8 -0.5 0.6
C -0.3 -0.0 1.5
C -0.4 1.4 1.4
C 0.8 2.1 2.0
H -4.9 -1.5 0.7
H 2.3 -1.3 -1.3
H 2.0 -2.2 -2.8
H 2.1 0.3 -3.2
H 0.5 -0.4 -3.6
H 0.7 0.5 -2.1
H -0.1 -0.4 2.5
H -1.3 1.7 2.0
H -0.5 1.8 0.4
H 0.7 3.2 2.0
H 0.9 1.9 3.1
H 1.7 1.8 1.5

23
transition state, 0.92 eV above the reactant
C -3.6 -0.8 0.1
C -2.4 -0.8 0.3
C -1.0 -0.7 0.6
C 0.1 -1.1 -0.1
S 0.2 -2.4 -1.2
C 1.7 -1.9 -2.1
C 1.4 -0.6 -3.0
O 1.1 -0.4 0.3
C -0.4 0.1 1.5
C -0.8 1.5 1.8
C 0.4 2.3 2.5
H -4.6 -0.9 -0.1
H 2.5 -1.7 -1.4
H 2.0 -2.7 -2.7
H 2.3 -0.4 -3.6
H 0.7 -0.8 -3.7
H 1.1 0.2 -2.4
H 0.3 -0.3 2.2
H -1.6 1.4 2.5
H -1.1 2.0 0.9
H 0.0 3.3 2.7
H 0.7 1.9 3.4
H 1.2 2.4 1.8

23
product, -1.30 eV relative to the reactant
C -3.1 -0.4 -0.4
C -1.9 -0.3 0.0
C -0.6 -0.1 0.5
C 0.5 -0.8 -0.3
S 0.0 -1.7 -1.7
C 1.6 -2.2 -2.3
C 2.4 -1.1 -3.1
O 1.7 -0.7 0.0
C -0.3 0.5 1.6
C -1.3 1.2 2.5
C -0.9 2.7 2.7
H -4.0 -0.5 -0.8
H 2.2 -2.5 -1.4
H 1.4 -3.1 -2.9
H 3.3 -1.5 -3.5
H 1.8 -0.8 -4.0
H 2.5 -0.3 -2.5
H 0.8 0.5 1.9
H -1.3 0.7 3.5
H -2.3 1.1 2.1
H -1.6 3.1 3.4
H 0.1 2.8 3.2
H -0.9 3.2 1.8

Changing bonds at start, saddle and product (Å; atoms numbered as listed): O8–C9 1.49, 1.98, 2.79


[BH3-]/[O+]=C\C=C\C(N)=O → BO/C=C\CC(N)=O ([1,5] hydrogen shift)

16
reactant, positions in Å
C -0.2 0.2 0.6
C 0.5 -1.0 0.7
C 1.2 -1.7 -0.4
O 1.2 -1.5 -1.6
C -0.8 0.8 1.8
N -1.5 1.9 1.5
O -0.6 0.4 2.9
H -0.4 0.6 -0.4
H 0.7 -1.4 1.7
H 1.7 -2.6 -0.0
H -1.6 2.3 0.6
H -1.9 2.4 2.3
B 0.6 -0.3 -2.4
H -0.6 -0.3 -2.2
H 1.1 0.7 -1.9
H 0.9 -0.5 -3.5

16
transition state, 0.50 eV above the reactant
C -0.4 -0.1 0.4
C 0.3 -1.2 0.7
C 0.9 -2.0 -0.3
O 1.1 -1.5 -1.5
C -0.5 0.9 1.5
N -1.2 2.0 1.2
O -0.1 0.8 2.6
H -1.1 -0.0 -0.4
H 0.6 -1.4 1.7
H 1.5 -2.9 -0.1
H -1.4 2.2 0.2
H -1.3 2.8 1.8
B 0.6 -0.2 -2.0
H -0.6 -0.2 -2.3
H 0.6 0.6 -0.9
H 1.4 0.2 -2.9

16
product, -1.67 eV relative to the reactant
C -0.4 0.2 0.3
C 0.3 -1.1 0.5
C 1.1 -1.7 -0.4
O 1.4 -1.2 -1.6
C -0.5 1.0 1.6
N -0.7 2.3 1.4
O -0.5 0.5 2.7
H -1.4 0.1 -0.1
H 0.1 -1.6 1.5
H 1.6 -2.6 -0.2
H -0.7 2.8 0.5
H -0.8 2.9 2.2
B 0.5 -0.9 -2.6
H -0.6 -1.2 -2.4
H 0.1 0.8 -0.5
H 0.9 -0.4 -3.6

Changing bonds at start, saddle and product (Å; atoms numbered as listed): B13–H15 1.21, 1.31, 2.75; C1–H15 2.83, 1.79, 1.09